Isomers by computed energy, eV (gas phase, electronic energies; best shapes found; machine-learned potential)

C/[NH+]=C/C(=N)C[O-] < CN/C=C1\CON1 < C=C(/C=[NH+]/C)N[O-]
0.00, 0.18 ± 0.02, 0.66 ± 0.09